Computed reactions, easiest found (electronic energies, gas phase; relative to separate molecules; products apart, ions in contact; closed-shell steps only)

**C/N=C\N(C)N.CC1(CN)OO1**

| product | reaction energy (kcal/mol) | barrier (kcal/mol) |
|---|---|---|
| CN(N)CN(C)NCC1(C)OO1 | 10.4 ± 0.8 | 81.3 ± 2.2 |

**O/N=C1\CBOC1=S**

| product | reaction energy (kcal/mol) | barrier (kcal/mol) |
|---|---|---|
| O=[NH+]C1=C([S-])OBC1 | 3.1 ± 0.6 | 55.1 ± 0.6 |
| [OH2+]/N=C1\C=[BH-]OC1=S | 51.1 ± 0.6 | 55.8 ± 0.6 |
| CBOC([S-])=C=[N+]=O | 31.4 ± 0.6 | 74.4 ± 0.6 |
| N#CCBOC#[S+].[OH-] | 72.6 ± 2.1 | 76.2 ± 2.1 |
| O=NC(=C=S)CBO | 27.1 ± 0.6 | 76.4 ± 2.1 |

**CCC(C#N)(CC)OC**

| product | reaction energy (kcal/mol) | barrier (kcal/mol) |
|---|---|---|
| C=O.CCC(=C=N)CC | 36.0 ± 0.6 | 61.7 ± 0.7 |
| C/C=C(\C#N)CC.CO | 12.3 ± 0.6 | 69.0 ± 0.6 |
| C=C.CCC(=C=N)OC | 56.9 ± 0.6 | 71.4 ± 0.6 |
| CCC1(CC)[C]NCO1 | 30.7 ± 0.6 | 81.1 ± 0.6 |
| CCC1(CC)OCC1=N | 14.1 ± 0.6 | 100.0 ± 0.6 |
| CCC1(OC)CCC1=N | 19.0 ± 0.6 | 105.5 ± 0.6 |

**CC1=NSCSCC1**

| product | reaction energy (kcal/mol) | barrier (kcal/mol) |
|---|---|---|
| CC(=N)CCSC=S | -2.2 ± 0.6 | 59.3 ± 0.6 |
| C=C1CCSCSN1 | 3.0 ± 0.6 | 59.8 ± 0.6 |
| C=C/C(C)=N\SCS | 12.2 ± 0.6 | 67.7 ± 0.6 |
| CSC/C=C(\C)N=S | 26.7 ± 2.1 | 77.8 ± 2.1 |
| C[C@@H]1[C@@H]2CSCSN12 | 21.5 ± 0.6 | 82.5 ± 2.1 |

**CNC(=S)N=O.ClC1=CCCS1**

| product | reaction energy (kcal/mol) | barrier (kcal/mol) |
|---|---|---|
| CNC(=S)[NH+]([O-])C1C=C(Cl)SC1 | -16.4 ± 0.8 | 13.9 ± 0.8 |

**C=NC(O)(/C=C\N)CC**

| product | reaction energy (kcal/mol) | barrier (kcal/mol) |
|---|---|---|
| C=N.CCC(=O)/C=C\N | 2.4 ± 0.6 | 39.5 ± 0.6 |
| C=N/C(=C\C=N)CC.O | 13.1 ± 0.7 | 40.8 ± 0.6 |
| C#N.CC/C(O)=C/CN | 4.5 ± 0.6 | 50.5 ± 0.6 |
| CCC1(O)C=CNCN1 | -11.4 ± 0.6 | 50.8 ± 0.7 |
| C=NC(O)(CC)CC=N | -3.6 ± 0.6 | 55.1 ± 0.6 |